Loss of carbon dioxide, calculated (electronic energies, gas phase; products apart; closed-shell steps only)

barrier, reaction energy in kcal/mol
- O=C(Br)OC1=CC1 → BrC1=CC1.O=C=O: 49.5 ± 0.6, -20.8 ± 0.5
- CCCCC(C)OC(C)=O → CCCCC(C)C.O=C=O: 89.8 ± 0.4, -9.5 ± 0.4
- O=C1OC12CC2 → C=C=C.O=C=O: 31.7 ± 0.5, -35.5 ± 0.2
- C=C1OSC(=O)OC1=O → C=C1OSC1=O.O=C=O: 36.2 ± 0.7, -4.0 ± 0.6
- O=C=C/C=C/CC(=O)O → C/C=C/C=C=O.O=C=O: 75.1 ± 0.4, -5.9 ± 0.4